[4+2] cycloaddition, calculated (electronic energies, gas phase; relative to separate molecules; ±0.8 kcal/mol)

barrier in kcal/mol
- N=CC#CCS.NC1C=C(F)C1 → N[C@@H]1C[C@]2(F)NC=C=C(CS)[C@H]12: 29.8
- C=CC#CP.S=C=C=CCCl → PC1=C=CCSC1=C=CCCl: 14.6
- C=C1C=C(S)O1.SC1C=COC1 → S[C@@H]1CO[C@@H]2CC3=C[C@@](S)(O3)[C@H]12: 36.0
- C=CC(Br)=C=O.N/C=C(\O)F → N[C@@H]1C(=O)C(Br)=CC[C@@]1(O)F: 23.7
- C/C=N/C=O.C=CCC(C)Br → C[C@@H](Br)C[C@H]1COC=N[C@@H]1C: 23.8
- C#CCP.FC1=NCN=N1 → FC1=NN2CN1C=C2CP: 32.1